Partners for CSCC(=O)O: lowest calculated barriers found (electronic energies, gas phase; reactants and products apart; ±0.6 kcal/mol)

- hydrazine → CSCC(O)(O)NN (barrier 36 kcal/mol, reaction energy -5 kcal/mol)
- hydrogen sulfide → CSCC(O)(O)S (barrier 41 kcal/mol, reaction energy 6 kcal/mol)
- phosphaethene → CPOC(=O)CSC (barrier 14 kcal/mol, reaction energy -34 kcal/mol)
- ammonia → CSCC(N)(O)O (barrier 40 kcal/mol, reaction energy 1 kcal/mol)
- pyrrole → CSCC(=O)OC1C=CCN1 (barrier 28 kcal/mol, reaction energy 9 kcal/mol)
- acetic acid → CSCC(O)(O)OC(C)=O (barrier 16 kcal/mol, reaction energy 2 kcal/mol)
- hydrogen cyanide → CSCC(=O)OC=N (barrier 23 kcal/mol, reaction energy -3 kcal/mol)
- hydroxylamine → CSC=C(O)O.NO (barrier 36 kcal/mol, reaction energy 19 kcal/mol)
- phosphine → CSCC(O)(O)P (barrier 55 kcal/mol, reaction energy 4 kcal/mol)
- cyclopentadiene → CSCC(=O)OC1C=CCC1 (barrier 30 kcal/mol, reaction energy -13 kcal/mol)